Computed activation energies (gas phase, electronic energies; relative to separate molecules; closed-shell steps only; from a machine-learned potential, ±0.03 eV)

reaction, barrier (eV)
O=C(SCO)C1SCCS1 -> C=O.OC(=S)C1SCCS1 | 1.07
O=C(SCO)C1SCCS1 -> O=CC1SCCS1.OC=S | 2.71
O=C(SCO)C1SCCS1 -> OCSC(O)=C1SCCS1 | 2.90
O=C(SCO)C1SCCS1 -> C=CSC(S)C(=O)SCO | 3.51
C=CO.O=C1C=C(B(O)O)C(=O)O1 -> O=CCC1(O)OC(=O)C=C1B(O)O | 0.92
C=CO.O=C1C=C(B(O)O)C(=O)O1 -> O=CCC1(B(O)O)CC(=O)OC1=O | 1.05
C=CO.O=C1C=C(B(O)O)C(=O)O1 -> O=CC[C@@H]1C(=O)OC(=O)[C@H]1B(O)O | 1.14
C=CO.O=C1C=C(B(O)O)C(=O)O1 -> O=CCC1(O)C=C(B(O)O)C(=O)O1 | 1.16
C=CO.O=C1C=C(B(O)O)C(=O)O1 -> O=C1OC2=C(B(O)O)[C@@H]1C[C@@H](O)O2 | 2.24
C=CO.O=C1C=C(B(O)O)C(=O)O1 -> O=C1OC2=C[C@@]1(B(O)O)[C@@H](O)CO2 | 2.96
CCC1NCNC=C1Br -> CCC1[NH2+]C[N-]C=C1Br | 2.53
CCC1NCNC=C1Br -> C=N/C=C(/Br)C(N)CC | 2.58
CCC1NCNC=C1Br -> C=N[C@@H](CC)[C@H](Br)C=N | 2.69
CCC1NCNC=C1Br -> C=N[C@@H](CC)[C@@H](Br)C=N | 2.79
CCC1NCNC=C1Br -> C=NC(CC)/C(Br)=C\N | 2.89
CCC1NCNC=C1Br -> CC/C=N/CN/C=C/Br | 3.46
CCC1NCNC=C1Br -> CCC1=CC=[NH+]CN1.[Br-] | 3.57
CCC1NCNC=C1Br -> CC/C=C(\Br)CNC=N | 3.62